Calculated relative energies of isomers, kcal/mol (electronic energies, gas phase; best shapes found)

isomer,energy
CC1=C(CCl)[C@H](C)C[C@H]1C,0
C[C@@H]1C[C@@H](C)[C@@H](C)/C1=C\Cl,4 ± 1
C=C1C[C@@H](C)[C@@H](C)[C@@H]1CCl,5 ± 1
C[C@@H]1C[C@H]2C[C@@]2(CCl)[C@@H]1C,10 ± 1
C=CC[C@@H](C)[C@@H](C)/C=C\Cl,25 ± 1
CC[C@H](C)C[C@H]1C/C1=C\Cl,40 ± 1

isomer,energy
CC(=O)C(=C=S)O[SiH3],0
CC1(O[SiH3])OC1=C=S,34 ± 1
C/C(O[SiH3])=C(\[O-])C#[S+],35 ± 2

isomer,energy
CS(=O)(=O)C(C#N)COC(F)(F)F,0
CS(=O)(O)=C(C#N)COC(F)(F)F,32 ± 1
C=S(=O)(O)C(C#N)COC(F)(F)F,46 ± 1

isomer,energy
N=C1NCCC1CF,0
N#CC(CF)CCN,7 ± 1
N[C@@H]1C[C@@H](CF)[C]N1,41 ± 1
FCC1[C]NNCC1,65 ± 1